Calculated reaction energies (gas phase, no zero-point energy; products apart; closed-shell steps only)

reaction, reaction energy (eV)
C=C/C(=C\N)C1OC(N)=C1Br>>C=CC(/C=C(\Br)C(N)=O)=C\N,-1.64 ± 0.03
C=C/C(=C\N)C1OC(N)=C1Br>>C=CC(=C\N)/C=C(/Br)C(N)=O,-1.53 ± 0.03
C=C/C(=C\N)C1OC(N)=C1Br>>C/C=C(\C=N)C1OC(N)=C1Br,+0.03 ± 0.03
C=C/C(=C\N)C1OC(N)=C1Br>>C=C/C(C=O)=C\N.NC#CBr,+1.10 ± 0.03
CC/C(=N\N)N(C)CC>>CC/C(N[NH-])=[N+](\C)CC,+1.12 ± 0.03
CC/C(=N\N)N(C)CC>>CC.CCN(C)[C]N=N,+2.09 ± 0.03
CC/C(=N\N)N(C)CC>>C/C=N\C.CC[C]NN,+2.74 ± 0.03
CC/C(=N\N)N(C)CC>>C.C=C(N=N)N(C)CC,+1.23 ± 0.03
CC[C@](C)(S)[C@@]1(C)CN1>>CCC(C)(S)/C(C)=N/C,-0.49 ± 0.03
CC[C@](C)(S)[C@@]1(C)CN1>>CC.CC(=S)C1(C)CN1,+0.63 ± 0.03
CC[C@](C)(S)[C@@]1(C)CN1>>C.CCC(=S)C1(C)CN1,+0.58 ± 0.03
CCCN=C=C(F)SC>>C=CC.CSC(F)C#N,-0.28 ± 0.03
CCCN=C=C(F)SC>>C=C.C=N/C=C(\F)SC,+0.73 ± 0.03
C=C1[C@H](N)O[C@H](F)[C@@H]1C>>C=C(C=N)C(C)C=O.F,+0.90 ± 0.03
C=C1[C@H](N)O[C@H](F)[C@@H]1C>>C=C(C=N)[C@@H](C)[C@H](O)F,+0.49 ± 0.03
C=C1[C@H](N)O[C@H](F)[C@@H]1C>>C[C@H]1[C@@H](F)O[C@H]2N[C@@]12C,+0.59 ± 0.03
C=C1[C@H](N)O[C@H](F)[C@@H]1C>>C/C(=C1\C[C@@H]1N)[C@H](O)F,+1.46 ± 0.03
CC1=C(C(N)=S)C1=O>>CC1=C(C(=N)S)C1=O,+0.56 ± 0.02
CC1=C(C(N)=S)C1=O>>C=CC(=C=O)C(N)=S,-0.83 ± 0.02
CC1=C(C(N)=S)C1=O>>CC(=C=O)C1SC1=N,+0.04 ± 0.02
CC1=C(C(N)=S)C1=O>>CC1=C=C1O.N=C=S,+2.24 ± 0.02
CC1=C(C(N)=S)C1=O>>C=C1C(O)=C1C(N)=S,+0.91 ± 0.02
CC1=C(C(N)=S)C1=O>>CC1=CC1=O.N=C=S,+0.89 ± 0.02
Cn1ccc2c1CCCS2>>C=C.C=C1C(=S)C=CN1C,+2.08 ± 0.03
Cn1ccc2c1CCCS2>>CC1C=C2SCCCC2=N1,+0.18 ± 0.03
Cn1ccc2c1CCCS2>>C=CCc1c(S)ccn1C,+0.77 ± 0.03
Cn1ccc2c1CCCS2>>C=CCC1C(=S)C=CN1C,+1.22 ± 0.03
Cn1ccc2c1CCCS2>>C[N+]1=CC=C=C1CCC[S-],+3.96 ± 0.09
C[C@H]1C[C@H](C)N(C=C=O)O1>>CC(=O)CC(C)/N=C\C=O,-1.81 ± 0.03